Easiest reactions found, calculated (gas phase, no zero-point energy; relative to separate molecules; products apart, ions in contact; closed-shell steps only; ±0.6 kcal/mol)

reaction, barrier, reaction energy (kcal/mol)
CN(S)PC#N.OC1(F)CP1>>CN(S)PC(=N)P1CC1(O)F,46.9,-5.2
CN(S)PC#N.OC1(F)CP1>>CN(S)PC(=N)OC1(F)CP1,50.6,-1.7
S=C1OCC2SC=C12>>S=CC1=CCOC1=S,17.8,-19.0
S=C1OCC2SC=C12>>C1OC2=C3[C@@H](S2)S[C@@H]13,45.6,+30.8
S=C1OCC2SC=C12>>O=CC1SCC1=C=S,75.1,+5.4
C=C(N)C1(N)CC=C1O>>C=C/C(O)=C(/N)C(=C)N,28.6,-11.8
C=C(N)C1(N)CC=C1O>>C=C/C(O)=C(\N)C(=C)N,39.4,-9.3
C=C(N)C1(N)CC=C1O>>C=C1N[C@@]2(O)CC[C@@]12N,60.3,+2.6
C=C(N)C1(N)CC=C1O>>C=C=N.NC1=C(O)CC1,66.0,+30.1
C=C(N)C1(N)CC=C1O>>C[C@@]1(N)[C@@]2(N)C=C[C@@]12O,66.8,+29.2
C=C(N)C1(N)CC=C1O>>CC(=N)C1(N)CC=C1O,68.1,-5.5
C=C(N)C1(N)CC=C1O>>C=C(N)C(N)CC=C=O,76.5,-9.3
C=C(N)C1(N)CC=C1O>>C=C(N)[C@@]12CC[C@]1(O)N2,80.5,+6.2
C/C=C\C(=S)C(N)=C=C(S)Br>>CC1C=C([S-])C(=[NH2+])/C1=C(/S)Br,15.6,-29.1
C/C=C\C(=S)C(N)=C=C(S)Br>>Br.C/C=C\C(=S)C(N)=C=C=S,18.6,+5.2
C/C=C\C(=S)C(N)=C=C(S)Br>>C/C=C\C(=S)/C(N)=C\C(=S)Br,36.9,-20.4
C1=CNNCN=1.SC1=CON1Cl>>S=C1C(C2=CNNCN2)ON1Cl,2.9,-70.7
NN/C=C1\CN1.[O-]/C=C1/[S+]2OC12S>>N/[NH+]=C\C1CN1.O=CC1=C([S-])OS1,0.8,-18.8
NN/C=C1\CN1.[O-]/C=C1/[S+]2OC12S>>NNC[C@@]1([C@]2(C=O)SOC2=S)CN1,19.9,-44.7
C[C@@H]1[C@]2(Cl)C=C[C@]12N>>C/C=C1/C(N)=CC1Cl,28.1,-30.2
C[C@@H]1[C@]2(Cl)C=C[C@]12N>>C=CC1(Cl)CC=C1N,41.0,-26.6
C[C@@H]1[C@]2(Cl)C=C[C@]12N>>C=CC1(N)CC=C1Cl,46.7,-20.8
CSC(C)OCCO>>C=COCCO.CS,58.3,+23.7
CSC(C)OCCO>>C=S.CCOCCO,64.5,+27.0
CSC(C)OCCO>>C=CO.CSC(C)O,74.5,+10.7
CSC(C)OCCO>>C=COC(C)SC.O,75.8,+9.5
CSC(C)OCCO>>CC=O.CSCCO,85.8,+4.7
CSC(C)OCCO>>CSCCOCCO,96.5,+3.0
CSC(C)OCCO>>C=O.COC(C)SC,108.3,+20.1